Easiest computed reactions found for O=C1C=C(CF)C(=O)N1, by partner (electronic energies, gas phase; reactants and products apart; from a machine-learned potential, ±0.04 eV)

barrier and reaction energy in eV
phosphaethene → C=P[C@@H]1C(=O)NC(=O)[C@H]1CF   0.98   -1.24
vinyl alcohol → O=CC[C@@H]1C(=O)NC(=O)[C@H]1CF   0.96   -1.53
formonitrile oxide → O=C1NC(=O)[C@@]2(CF)C=NO[C@@H]12   0.50   -1.80
dimethylamine → C[NH+](C)C1C(=O)NC([O-])=C1CF   0.28   0.19
1-methoxybutadiene → C=C[C@@H](COC)[C@@H]1C(=O)NC(=O)/C1=C/F   1.44   -0.88
ethanol → CCOC1(O)NC(=O)C=C1CF   1.60   -0.06
methyl hydroperoxide → COO.O=C1N=C(O)C=C1CF   1.54   0.84
aniline → N[C@]12C=C[C@H](C=C1)[C@@]1(CF)C(=O)NC(=O)[C@@H]21   0.95   -0.09
hydrogen fluoride → NC(=O)/C=C(/CF)C(=O)F   1.64   0.18
formic acid → O=COC1(CF)CC(=O)NC1=O   1.47   -0.58
nitrone → CN(O)COC1=NC(=O)C=C1CF   0.33   0.24